Computed reactions, easiest found (gas phase, electronic energies; reactants and products apart; closed-shell steps only)

Reactions of CCC(CC)C(C)(C)S

| product | reaction energy (kJ/mol) | barrier (kJ/mol) |
|---|---|---|
| C=C(C)C(CC)CC.S | 74 ± 3 | 260 ± 3 |
| CC(C)=S.CCCCC | 65 ± 3 | 300 ± 3 |
| C.CCC(CC)C(C)=S | 53 ± 3 | 355 ± 9 |
| C/C=C/C(C)(C)S.CC | 73 ± 3 | 480 ± 3 |

* * *

Reactions of BrOC1C=C1.O=C1S/C1=N/S

| product | reaction energy (kJ/mol) | barrier (kJ/mol) |
|---|---|---|
| O=C1S/C1=N\S[C@@H]1C[C@H]1OBr | -215 ± 3 | 139 ± 3 |

* * *

Reactions of COCC(=O)S.CP(S)CC=S

| product | reaction energy (kJ/mol) | barrier (kJ/mol) |
|---|---|---|
| COCC(=S)OC(S)CP(C)S | -35 ± 4 | 74 ± 4 |
| COCC(=O)SC(S)CP(C)S | -74 ± 4 | 117 ± 4 |
| CO/C=C(/S)OC(S)CP(C)S | 14 ± 4 | 143 ± 4 |
| COCC(=S)OSCCP(C)S | 12 ± 4 | 166 ± 4 |
| COCC(=O)SP(C)CC=S.S | -3 ± 4 | 174 ± 4 |
| COCC(=O)SSCCP(C)S | -110 ± 4 | 204 ± 9 |

* * *

Reactions of C/N=N/C(C)O.FCCC1=CN1

| product | reaction energy (kJ/mol) | barrier (kJ/mol) |
|---|---|---|
| CNN([C@@H]1N=C1CCF)[C@@H](C)O | -208 ± 4 | 60 ± 4 |